Computed reactions, easiest found (electronic energies, gas phase; reactants and products apart; closed-shell steps only; machine-learned potential)

From C#CC(Cl)CCC(C)=O

| product | barrier (kJ/mol) | reaction energy (kJ/mol) | kind |
|---|---|---|---|
| C[C@]12C=C(Cl)[C@H](CC1)O2 | 246 ± 3 | -80 ± 3 |  |
| CC1CCC(Cl)=C=CO1 | 250 ± 3 | +60 ± 3 |  |
| CC1(O)C=C=C(Cl)CC1 | 253 ± 3 | +74 ± 3 |  |
| C#CC(Cl)CCC(=C)O | 294 ± 3 | +53 ± 3 | [1,3] hydrogen shift |
| C/C=C1\C(=O)CCC1Cl | 364 ± 3 | -141 ± 3 |  |

* * *

From O[C@H]1[C@H](Br)[C@]1(O)CF

| product | barrier (kJ/mol) | reaction energy (kJ/mol) | kind |
|---|---|---|---|
| O/C(=C/C(O)Br)CF | 115 ± 2 | -59 ± 2 |  |
| Br.O=C(/C=C/O)CF | 133 ± 2 | -36 ± 2 | loss of hydrogen bromide |
| O.OC1(CF)C=C1Br | 307 ± 2 | +134 ± 2 | loss of water |

* * *

From C/C(F)=C(/C)O/N=C/P

| product | barrier (kJ/mol) | reaction energy (kJ/mol) | kind |
|---|---|---|---|
| CC(=O)C(C)F.N#CP | 69 ± 3 | -184 ± 3 |  |
| CC(=O)C(C)(F)/N=C/P | 89 ± 9 | -189 ± 3 | [1,3] shift of a group |

* * *

From CCN=C=NN=C=O

| product | barrier (kJ/mol) | reaction energy (kJ/mol) | kind |
|---|---|---|---|
| C=C.N#CNN=C=O | 203 ± 2 | +89 ± 2 | loss of ethylene |
| C=C.N=C=NN=C=O | 303 ± 3 | +94 ± 2 | loss of ethylene |
| CC1N=C1/N=N\C=O | 331 ± 2 | +180 ± 2 |  |
| C/C=N\C1=NN1C=O | 332 ± 2 | +119 ± 2 |  |
| O=C=NNC1=NCC1 | 375 ± 2 | +9 ± 2 |  |

* * *

From ClCCCl.c1ccoc1

| product | barrier (kJ/mol) | reaction energy (kJ/mol) | kind |
|---|---|---|---|
| Cl.ClCCc1ccco1 | 253 ± 3 | -41 ± 3 |  |
| ClC[C@H](Cl)[C@@H]1C=CCO1 | 265 ± 3 | -24 ± 3 | addition |
| ClC[C@H](Cl)[C@H]1C=CCO1 | 265 ± 3 | -21 ± 3 | addition |
| ClCC[C@H]1C=C[C@@H](Cl)O1 | 287 ± 3 | -41 ± 3 |  |
| ClC[C@H](Cl)[C@@H]1CC=CO1 | 398 ± 3 | -36 ± 3 | addition |
| ClC[C@H](Cl)[C@H]1CC=CO1 | 402 ± 3 | -33 ± 3 | addition |

* * *

From C/C=C(/NC)C(C)OC

| product | barrier (kJ/mol) | reaction energy (kJ/mol) | kind |
|---|---|---|---|
| C/C=C(\CC)NC.C=O | 248 ± 3 | +54 ± 3 | loss of formaldehyde |
| C/C=C(/[NH2+]C)[C-](C)OC | 313 ± 3 | +261 ± 3 | [1,3] hydrogen shift |